Calculated reactions (gas phase, no zero-point energy; products apart; closed-shell steps only; ±2 kJ/mol)

reactant: CO[CH:1]1C(=[O:3])[NH:2]1
product: CO[CH:1]1C(=[NH:2])[O:3]1
bonds: broken C1–N2; formed C1–O3
barrier: 79 kJ/mol
reaction energy: +4 kJ/mol

reactant: CO[CH:1]1[NH:2][C:3]1=O
product: CO[CH:1]=[NH:2].[O+]#[C-:3]
bonds: broken C1–C3, N2–C3
barrier: 132 kJ/mol
reaction energy: -121 kJ/mol

reactant: COC1C(=[O:2])[NH:1]1
product: COC1C([OH:2])=[N:1]1
bonds: broken N1–H3; formed O2–H3
barrier: 284 kJ/mol
reaction energy: +21 kJ/mol

---

reactant: C#C[C:1](C(C)C)([CH3:2])[F:3]
product: C#C[C:1](C(C)C)=[CH2:2].[FH:3]
bonds: broken C1–F3, C2–H4; formed F3–H4
barrier: 245 kJ/mol
reaction energy: +51 kJ/mol

reactant: C#C[C:1](C)([F:2])[CH:3](C)C
product: C#C[C:1](C)=[C:3](C)C.[FH:2]
bonds: broken C1–F2, C3–H4; formed F2–H4
barrier: 253 kJ/mol
reaction energy: +38 kJ/mol

reactant: C[C:2](F)(C#[CH:1])[CH:3](C)[CH3:4]
product: C[C:2](F)=C=[CH2:1].C[CH:3]=[CH2:4]
bonds: broken C2–C3, C4–H5; formed C1–H5
barrier: 261 kJ/mol
reaction energy: +116 kJ/mol

reactant: CC(C)[C:2](C)(C#[CH:1])[F:3]
product: CC(C)[C:2](C)=C=[CH:1][F:3]
bonds: broken C2–F3; formed C1–F3
barrier: 265 kJ/mol
reaction energy: +14 kJ/mol

reactant: CC(C)[C:3](C)([C:2]#[CH:1])[F:4]
product: CC(C)[C:3]1(C)[CH:1]=[C:2]1[F:4]
bonds: broken C3–F4; formed C1–C3, C2–F4
barrier: 310 kJ/mol
reaction energy: +110 kJ/mol